Isomers, calculated energies in kcal/mol (gas phase, no zero-point energy; best shapes found; ±0.7 kcal/mol)

C/C=C1/OCN/C1=C(/O)Br  0.0
CC=C=C(NCO)C(=O)Br  0.5
CC=C=C1NCOC1(O)Br  6.6
CC#C/C(NCO)=C(\O)Br  14.8

CC#CC(=N)Cl  0.0
CC(=N)C#CCl  9.5
CC1=C2[C-](Cl)[NH+]12  95.6